Calculated reaction energies (gas phase, no zero-point energy; machine-learned potential, ±0.7 kcal/mol)

reactant: C=NCOc1ccccc1
product: C=NCC1C=CC=CC1=O
reaction energy: 11.9 kcal/mol

reactant: C=NCOc1ccccc1
product: C1=C[C@@H]2C3=C[C@H]1CN2CO3
reaction energy: 52.5 kcal/mol

reactant: C=NCOc1ccccc1
product: C1=CC2C=NCOC(=C2)C1
reaction energy: 55.9 kcal/mol